Calculated relative energies of isomers, kJ/mol (electronic energies, gas phase; best shapes found; ±2 kJ/mol)

NC(=O)/C=C\COO  0
NC(=O)CC1COO1  16
N=C(O)/C=C\COO  51
N/C(O)=C/C=C/OO  76
NC(O)=C=CCOO  167

CC(C=O)P(O)Cl  0
C=CC(O)P(O)Cl  65
C[C@H](Cl)[C@@H]1OP1O  84
C[C@H]1OP(Cl)[C@@H]1O  85
C[C@H]1O[C@@H]1P(O)Cl  91
CC(O)/C=[P+](\[O-])Cl  100

CC1SC(=O)N=C1ON  0
Cc1sc(=O)[nH]c1ON  18
CC(=S)C1NC(=O)NO1  49
C/C(S)=C(\N=C=O)ON  90
CC(=S)C(N=C=O)ON  95
CC(=S)C1N=C(O)NO1  99
C=C(S)C(N=C=O)ON  109

CC1CCN=C(CN)OC1  0
C=NC(CN)OCC(=C)C  108
C=C(C)CO/C(CN)=[NH+]\[CH2-]  242